Computed barriers for different R in [R]C1CC1C=C (gas phase, no zero-point energy; closed-shell steps only; lowest routes found)

R = methylthio: C=C[C@H]1C[C@@H]1SC → C=C(/C=C\C)SC

| R | barrier (eV) | reaction energy (eV) |
|---|---|---|
| dimethylphosphino | 2.62 ± 0.03 | -0.32 ± 0.02 |
| methylthio | 2.65 ± 0.09 | -0.43 ± 0.02 |
| bromo | 2.65 ± 0.09 | -0.39 ± 0.02 |
| fluoro | 2.66 ± 0.09 | -0.58 ± 0.02 |
| cyanomethyl | 2.67 ± 0.09 | -0.36 ± 0.02 |
| ethyl | 2.68 ± 0.01 | -0.37 ± 0.01 |
| tert-butyl | 2.72 ± 0.02 | -0.29 ± 0.02 |
| carboxymethyl | 2.73 ± 0.09 | -0.33 ± 0.02 |
| 4-fluorophenyl | 2.75 ± 0.09 | -0.42 ± 0.04 |
| difluoromethyl | 2.75 ± 0.09 | -0.29 ± 0.02 |
| trifluoromethyl | 2.76 ± 0.09 | -0.23 ± 0.03 |
| oxiranyl | 2.77 ± 0.02 | -0.36 ± 0.01 |
| 4-cyanophenyl | 2.77 ± 0.10 | -0.39 ± 0.04 |
| acetamido | 2.78 ± 0.03 | -0.44 ± 0.03 |
| acetyl | 2.83 ± 0.02 | -0.26 ± 0.01 |
| 4-aminophenyl | 2.93 ± 0.09 | -0.44 ± 0.04 |
| ethynyl | 2.95 ± 0.09 | -0.40 ± 0.01 |
| carboxy | 2.96 ± 0.09 | -0.25 ± 0.01 |
| 4-(trifluoromethyl)phenyl | 2.96 ± 0.10 | -0.39 ± 0.05 |